Easiest reactions found, calculated (gas phase, no zero-point energy; machine-learned potential, ±0.5 kcal/mol)

Reactions of FC1CC=C1NS
  FC1CC/C1=[NH+]\[S-]   barrier 32.3 kcal/mol; ΔE = -0.3 kcal/mol  ([1,4] hydrogen shift)
  C=C/C(=C/F)NS   barrier 33.4 kcal/mol; ΔE = -2.6 kcal/mol  (ring opening)
  FC1CC/C1=[NH+]/[S-]   barrier 57.9 kcal/mol; ΔE = +2.9 kcal/mol  ([1,4] hydrogen shift)
  FC1CC/C1=N/S   barrier 79.5 kcal/mol; ΔE = -5.6 kcal/mol  ([1,3] hydrogen shift)